c1ccc(-c2ccncc2)cc1 with 5 partners: lowest computed barriers found (gas phase, electronic energies; relative to separate molecules; ±4 kJ/mol)

| partner | products | barrier (kJ/mol) | reaction energy (kJ/mol) |
|---|---|---|---|
| borane | B[C@H]1C=CC=C[C@@H]1c1ccncc1 | 62 | 10 |
| methylborane | CBC1(c2ccccc2)C=CN=CC1 | 95 | 13 |
| phosphaethene | C1=CC2=C3C=CN=C[C@H]3PC[C@H]2C=C1 | 118 | 32 |
| cyclopentadiene | C1=C[C@H]2[C@@H](C=C1c1ccncc1)[C@@H]1C=C[C@H]2C1 | 136 | 22 |
| hydroxyborane | OBC1CC=CC=C1c1ccncc1 | 155 | 0 |